Calculated barriers (gas phase, electronic energies; relative to separate molecules)

Start: N#CCC(O)COS(=O)(=O)O
→ N#CCC(O)C[OH+]S(=O)(=O)[O-]: Ea = 39.4 ± 0.8 kcal/mol
→ N#CCC(O)CO.O=S(=O)=O: Ea = 41.4 ± 0.8 kcal/mol
→ N#CCC1COS(=O)(O)(O)O1: Ea = 48.0 ± 0.8 kcal/mol
→ C=C(O)CC#N.O=S(=O)(O)O: Ea = 52.0 ± 0.8 kcal/mol
→ C=C=N.O=CCOS(=O)(=O)O: Ea = 55.2 ± 0.8 kcal/mol
→ COS(=O)(=O)O.N#CCC=O: Ea = 104.2 ± 0.8 kcal/mol

Start: BrC[C@@H]1OC[C@@H]2O[C@@H]2O1
→ O=C1COC(CBr)OC1: Ea = 50.9 ± 0.6 kcal/mol
→ O[C@H]1CO[C@@H]2O[C@H]1[C@@H]2Br: Ea = 61.0 ± 0.6 kcal/mol
→ O=CCBr.O=CCC=O: Ea = 62.6 ± 0.6 kcal/mol
→ O=C[C@@H]1CO[C@@H](CBr)O1: Ea = 65.4 ± 0.7 kcal/mol
→ O=C[C@H]1CO[C@@H](CBr)O1: Ea = 65.8 ± 0.6 kcal/mol
→ O[C@H]1O[C@H]1CO/C=C/Br: Ea = 67.2 ± 0.7 kcal/mol
→ O=C1CCOC(CBr)O1: Ea = 67.5 ± 2.1 kcal/mol
→ Br.C=C1OC[C@@H]2O[C@@H]2O1: Ea = 70.4 ± 0.7 kcal/mol

Start: CCP(CC)OC=O
→ C/C=P\CC.O=CO: Ea = 48.3 ± 0.6 kcal/mol
→ CCPCC.O=C=O: Ea = 62.0 ± 0.6 kcal/mol
→ CCP(O)CC.[C-]#[O+]: Ea = 64.3 ± 0.6 kcal/mol
→ CCC=O.CCP=O: Ea = 78.0 ± 0.6 kcal/mol
→ CCP1CCC(O)O1: Ea = 87.5 ± 0.6 kcal/mol
→ CCP(O)CCC=O: Ea = 88.3 ± 0.6 kcal/mol

Start: CC1=CC(N)C1.N=C1NC=C1F
→ C[C@]1([C@@]2(F)C=NC2=N)C[C@H](N)C1: Ea = 25.5 ± 0.8 kcal/mol
→ CC1=C[C@@H](N)[C@@H]1[C@@]1(N)NC=C1F: Ea = 34.9 ± 0.9 kcal/mol
→ C[C@]1(N2C=C(F)C2=N)C[C@H](N)C1: Ea = 51.6 ± 0.9 kcal/mol